Loss of hydrogen, calculated (gas phase, electronic energies; products apart; closed-shell steps only)

(barrier, reaction energy; kcal/mol)
C[C@@H](CF)O[C@H]1[BH2-][NH2+]1>>C[C@@H](CF)O[C@H]1BN1.[H][H]  50.0 ± 0.7  +28.8 ± 0.6
C/N=C(\N)C(C)C(C)=O>>C=NC(=N)C(C)C(C)=O.[H][H]  66.4 ± 0.6  +40.5 ± 0.6
NC(C#CCl)[SiH2]O>>O[Si@@H]1N[C@H]1C#CCl.[H][H]  73.0 ± 0.5  +30.6 ± 0.5
CCC/C(C)=C(/C)[SiH3]>>CC1=C(C)[SiH2]C(C)C1.[H][H]  77.3 ± 0.6  +9.7 ± 0.6
CN1[C@@H](S)[C@@H]1C#N>>CN1C(=S)C1C#N.[H][H]  87.7 ± 0.5  +32.5 ± 0.5
COC(N)F>>COC(=N)F.[H][H]  100.8 ± 0.4  +25.5 ± 0.3